Isomers, calculated energies in kcal/mol (electronic energies, gas phase; best shapes found; from a machine-learned potential, ±0.5 kcal/mol)

isomer,energy
N#CCC(=O)CF,0
N#C/C(=C/F)CO,12
N#C/C(=C\F)CO,12
N#CC1(F)CCO1,17
N#CC1(CF)CO1,26

isomer,energy
CO[C@H]1O[Si@H]2[C@H](C)C[C@@H]1[C@@H]2N,0
COCO[Si@@H]1C(N)=CC[C@H]1C,2
CC/C=C\C(N)=[SiH]/OCOC,52

isomer,energy
C=C(CC)C1PS1,0
CC[C@@]1(C)[C@@H]2SP21,3
C=C(C=[PH]=S)CC,5
C=C(CC)C(P)=S,15
C=C(CC)C(=P)S,15

isomer,energy
CC1(C)CCCC(=O)C1,0
CC1(C)C=C(O)CCC1,10
CC1(C)C=C(CO)CC1,19
CCCC(C)(C)C=C=O,26